Calculated relative energies of isomers, kJ/mol (electronic energies, gas phase; best shapes found; from a machine-learned potential)

C/C(=C\OC=O)C(=O)O  0
C=C(C(=O)O)C1OCO1  157 ± 2
OC1=C(C2OCO2)CO1  317 ± 2

---

OC1=CN=C(Br)C1  0
C=C(Br)N=C=CO  152 ± 9
OC1[C]N=C(Br)C1  272 ± 9

---

C=C1CC(=C=S)[SiH2]1  0
C=C1[SiH2]CC1=C=S  7 ± 2
C=C1CC#CS[SiH2]1  21 ± 2
S=C=CCC1=C[SiH2]1  91 ± 2
SC#CCC1=C[SiH2]1  144 ± 2
S=C=C1CC12C[SiH2]2  149 ± 2
S=C[C@@]12C[C@@]13C[Si@H]32  159 ± 2
[SiH3]CC1=CC1=C=S  184 ± 2

---

C/C=N/NCF  0
CC/N=N/CF  32 ± 2
C=CNNCF  40 ± 2

---

N=C(N=C=O)C1CN=CS1  0
O=C=NC1=NN2CSC1C2  103 ± 3
O=C/N=C1/[C@@H]2CN3[C@@H](S2)N13  212 ± 3
O=C=NC1=CC[N+](C[S-])=N1  242 ± 3

---

C[C@@]1(F)CCC[C@H]1F  0
C=C[C@@](C)(F)[C@@H](C)F  71 ± 2
C[C@@H]1C[C@@H](F)[C@]1(C)F  74 ± 2